Computed reactant, transition state and product (gas phase, electronic energies; ±0.6 kcal/mol)

BC/C=C\C=C\CCC → BCC/C=C/C=C/CC ([1,5] hydrogen shift)

Start (Å)
B 1.781 -1.800 2.755
C 1.290 -2.915 1.780
C 2.159 -2.195 0.784
C 1.827 -1.044 0.154
C 0.532 -0.394 0.183
C 0.275 0.735 -0.492
C -1.044 1.435 -0.503
C -1.604 1.609 -1.914
C -2.943 2.332 -1.913
H 2.848 -1.891 3.275
H 1.110 -0.833 2.930
H 0.239 -2.905 1.513
H 1.652 -3.922 1.951
H 3.171 -2.558 0.668
H 2.581 -0.575 -0.471
H -0.251 -0.841 0.785
H 1.071 1.181 -1.082
H -1.756 0.883 0.112
H -0.933 2.425 -0.049
H -0.883 2.164 -2.518
H -1.709 0.626 -2.379
H -2.852 3.317 -1.453
H -3.687 1.770 -1.350
H -3.320 2.467 -2.925

Saddle point (Å), 92 kcal/mol above the start
B 0.426 -1.025 2.683
C 0.419 -2.047 1.498
C 1.274 -1.639 0.300
C 2.107 -0.497 0.282
C 1.443 0.657 0.734
C 0.763 1.166 -0.391
C -0.479 0.521 -0.552
C -1.295 0.693 -1.806
C -2.178 1.937 -1.765
H 1.456 -0.793 3.237
H -0.577 -0.545 3.117
H -0.582 -2.313 1.160
H 0.864 -2.962 1.911
H 1.602 -2.462 -0.326
H 2.748 -0.388 -0.587
H 0.801 0.544 1.617
H 1.333 1.395 -1.286
H 0.225 -0.836 -0.472
H -1.057 0.350 0.358
H -0.623 0.745 -2.666
H -1.916 -0.193 -1.951
H -1.570 2.834 -1.653
H -2.865 1.894 -0.921
H -2.767 2.034 -2.677

Product (Å), 2 kcal/mol from the start
B 0.722 -1.425 2.695
C 0.851 -2.710 1.825
C 1.794 -2.557 0.635
C 1.352 -1.502 -0.332
C 0.260 -0.734 -0.204
C -0.103 0.321 -1.136
C -1.191 1.090 -1.000
C -1.570 2.206 -1.918
C -1.660 3.543 -1.185
H 1.668 -0.713 2.836
H -0.282 -1.165 3.284
H -0.116 -3.108 1.509
H 1.266 -3.460 2.515
H 2.791 -2.289 0.998
H 1.986 -1.342 -1.197
H -0.419 -0.881 0.634
H 0.563 0.483 -1.977
H 1.915 -3.504 0.101
H -1.844 0.918 -0.149
H -0.843 2.273 -2.729
H -2.537 1.987 -2.379
H -0.694 3.815 -0.761
H -2.378 3.486 -0.366
H -1.978 4.340 -1.856

Bond lengths, start to saddle to product (Å; atoms in order): C7–H18 1.09, 1.53, 5.65; C3–H18 5.02, 1.53, 1.09